Calculated reaction path (gas phase, no zero-point energy; machine-learned potential, ±3 kJ/mol)

C=C(N)[C@]1(CC)OCS[C@H]1C → CC/C(=C(/C)N)C(C)SC=O

Start (Å)
C 0.62 -1.03 1.99
C 0.22 0.10 1.40
N 0.25 1.34 2.05
C -0.22 0.24 -0.05
C 0.75 1.13 -0.81
C 2.18 0.59 -0.82
O -1.48 0.93 -0.07
C -2.46 0.09 0.50
S -2.16 -1.60 -0.14
C -0.51 -1.11 -0.75
C -0.52 -1.04 -2.27
H 0.94 -1.03 3.02
H 0.63 -1.97 1.47
H -0.49 1.95 1.75
H 0.29 1.27 3.05
H 0.74 2.11 -0.34
H 0.38 1.26 -1.83
H 2.59 0.56 0.18
H 2.22 -0.42 -1.23
H 2.82 1.22 -1.44
H -2.38 0.08 1.59
H -3.44 0.45 0.19
H 0.21 -1.86 -0.42
H -0.88 -1.99 -2.67
H -1.19 -0.26 -2.61
H 0.48 -0.86 -2.67

Saddle point (Å), 213 kJ/mol above the start
C -0.33 -0.83 2.11
C 0.31 0.12 1.31
N 0.92 1.25 1.88
C 0.00 0.11 -0.07
C 0.56 1.19 -0.95
C 2.08 1.08 -1.13
O -1.78 0.84 0.16
C -2.39 -0.17 0.67
S -2.21 -1.63 -0.36
C -0.42 -1.21 -0.70
C -0.22 -1.31 -2.20
H -0.28 -0.71 3.19
H -0.40 -1.86 1.78
H 0.58 2.12 1.50
H 0.82 1.26 2.88
H 0.32 2.16 -0.50
H 0.05 1.18 -1.91
H 2.58 1.13 -0.17
H 2.35 0.14 -1.61
H 2.44 1.90 -1.76
H -1.66 -0.54 1.72
H -3.35 -0.03 1.17
H 0.15 -2.01 -0.22
H -0.51 -2.30 -2.54
H -0.85 -0.59 -2.73
H 0.82 -1.15 -2.48

Product (Å), -14 kJ/mol from the start
C 0.13 -1.26 2.30
C 0.44 -0.09 1.42
N 1.11 0.93 2.11
C 0.14 0.02 0.11
C 0.51 1.27 -0.65
C 2.00 1.33 -0.99
O -2.52 1.09 -1.14
C -3.05 0.14 -0.62
S -2.30 -1.36 -0.14
C -0.53 -1.13 -0.61
C -0.40 -1.12 -2.13
H 0.95 -1.44 2.99
H -0.04 -2.18 1.73
H 1.04 1.84 1.70
H 0.89 0.96 3.10
H 0.23 2.15 -0.07
H -0.08 1.34 -1.56
H 2.62 1.27 -0.09
H 2.29 0.50 -1.64
H 2.25 2.26 -1.51
H -0.77 -1.08 2.88
H -4.12 0.13 -0.37
H -0.12 -2.07 -0.25
H -0.79 -2.05 -2.54
H -0.94 -0.29 -2.58
H 0.65 -1.04 -2.41

Changing bonds at start, saddle and product (Å; atoms numbered as listed): C4–O7 1.44, 1.94, 3.12; C8–H21 1.09, 1.33, 4.35; C1–H21 3.22, 1.41, 1.09